Calculated start, saddle point and product (gas phase, no zero-point energy; ±0.6 kcal/mol)

NC12CN=C1CO2 → N=C1CN=C1CO

13
reactant, positions in Å
N -1.726 -0.261 -0.486
C -0.364 -0.064 -0.251
C 0.459 0.786 -1.249
N 1.144 1.453 -0.071
C 0.372 0.784 0.728
C 0.712 -0.377 1.620
O 0.343 -1.195 0.450
H -1.902 -0.662 -1.395
H -2.162 -0.830 0.225
H 1.214 0.228 -1.801
H -0.119 1.437 -1.903
H 1.760 -0.483 1.881
H 0.051 -0.583 2.460

13
transition state, 9.2 kcal/mol above the reactant
N -1.653 -0.408 -0.538
C -0.427 0.053 -0.402
C 0.415 0.897 -1.344
N 1.176 1.343 -0.117
C 0.445 0.568 0.638
C 0.705 -0.429 1.711
O 0.510 -1.459 0.776
H -2.027 -0.544 -1.460
H -2.029 -0.974 0.206
H 1.063 0.302 -1.985
H -0.099 1.670 -1.915
H 1.722 -0.355 2.101
H -0.015 -0.429 2.536

13
product, -42.3 kcal/mol relative to the reactant
N -1.484 -0.706 -0.980
C -0.501 0.060 -0.774
C 0.362 1.133 -1.448
N 1.143 1.168 -0.158
C 0.389 0.268 0.388
C 0.414 -0.356 1.738
O 0.080 -1.727 1.650
H -1.865 -0.584 -1.916
H -0.714 -1.807 1.112
H 0.962 0.809 -2.296
H -0.135 2.076 -1.666
H 1.411 -0.283 2.164
H -0.278 0.182 2.394

Changing bonds at start, saddle and product (Å; atoms numbered as listed): N1–H9 1.01, 1.01, 2.49; C2–O7 1.51, 2.13, 3.07; O7–H9 2.54, 2.65, 0.96


COCC(=O)C(O)S(C)=O → C=S=O.COC/C(O)=C/O

20
reactant, positions in Å
C 0.149 -0.785 1.653
O 0.377 -0.288 2.925
C -0.547 0.250 0.788
O -0.621 1.384 1.206
C -1.060 -0.204 -0.545
S 1.797 -1.276 0.929
C 2.438 0.382 0.671
O 1.545 -1.864 -0.411
O -1.558 0.878 -1.266
C -1.991 0.474 -2.548
H -0.398 -1.729 1.678
H 0.143 0.653 2.871
H -0.234 -0.720 -1.056
H -1.832 -0.967 -0.361
H 1.852 0.898 -0.087
H 3.462 0.257 0.329
H 2.422 0.919 1.616
H -1.168 0.044 -3.125
H -2.362 1.362 -3.052
H -2.797 -0.263 -2.478

20
transition state, 38.6 kcal/mol above the reactant
C -0.398 -0.406 1.778
O 0.053 0.118 2.927
C -0.330 0.305 0.604
O 0.357 1.422 0.623
C -0.842 -0.246 -0.684
S 1.875 -1.312 0.863
C 2.592 0.209 0.881
O 1.779 -1.824 -0.514
O -1.852 0.606 -1.171
C -2.283 0.199 -2.450
H -0.918 -1.346 1.882
H 0.341 1.019 2.711
H -0.007 -0.313 -1.393
H -1.227 -1.263 -0.530
H 1.485 1.043 0.732
H 3.170 0.439 -0.007
H 3.034 0.454 1.840
H -1.458 0.219 -3.168
H -3.052 0.897 -2.766
H -2.701 -0.812 -2.424

20
product, 18.1 kcal/mol relative to the reactant
C -0.656 -0.310 1.879
O -0.162 0.298 2.994
C -0.500 0.186 0.652
O 0.208 1.359 0.511
C -0.963 -0.444 -0.607
S 2.446 -1.436 0.919
C 3.060 0.013 1.238
O 2.083 -1.651 -0.489
O -1.620 0.572 -1.354
C -1.921 0.144 -2.664
H -1.169 -1.238 2.069
H 0.218 1.135 2.707
H -0.107 -0.821 -1.177
H -1.641 -1.276 -0.394
H -0.138 1.786 -0.282
H 3.169 0.781 0.487
H 3.328 0.183 2.271
H -1.011 -0.119 -3.210
H -2.421 0.966 -3.166
H -2.586 -0.724 -2.648

Bond lengths, start to saddle to product (Å; atoms in order): C1–S6 1.87, 2.61, 3.44; C7–H15 1.09, 1.39, 3.96; O4–H15 2.83, 1.20, 0.96